[1,2] shift of a group: 6 computed examples (electronic energies, gas phase; closed-shell steps only)

(reaction energy, barrier; eV)
[O-]C1=C=[NH+]C(F)CC1 → O=C=C1CCC(F)N1: -0.96 ± 0.02, 1.01 ± 0.02
CCO[C@H](C(=N)[SiH3])[C@@H](C)Cl → CCO[C@H]([C]N[SiH3])[C@@H](C)Cl: 0.91 ± 0.03, 1.35 ± 0.03
C[C@H](N)N(C)[C@@]1(C)NO[C@H]1C → CC(N)N(C)C1(C)C(C)[NH+]1[O-]: 0.66 ± 0.03, 2.09 ± 0.09
O=[N+]([O-])c1ccc(CO)cc1 → O=NOc1ccc(CO)cc1: 0.08 ± 0.03, 2.81 ± 0.03
O=C(O)Cc1ccc([N+](=O)[O-])cc1 → O=NOc1ccc(CC(=O)O)cc1: 0.08 ± 0.04, 2.82 ± 0.04
NC(=O)c1ccc(N[N+](=O)[O-])cc1 → NC(=O)c1ccc(/[NH+]=N/O[O-])cc1: 2.82 ± 0.04, 5.23 ± 0.10